Calculated barriers (gas phase, no zero-point energy; from a machine-learned potential, ±0.6 kcal/mol)

Reactions of C[C@@H]1C[C@@]1(C#N)[SiH2]Br
* C=CCC(=C=N)[SiH2]Br, Ea = 50.6 kcal/mol
* C=C(C)C(C#N)[SiH2]Br, Ea = 61.7 kcal/mol
* C[C@@H]1C[C@@]1(C#[NH+])[SiH-]Br, Ea = 73.2 kcal/mol  ([1,4] hydrogen shift)
* C=CCC(C#N)[SiH2]Br, Ea = 76.5 kcal/mol
* C[C@@H]1C[Si@@H](Br)[C@@H]1C#N, Ea = 82.2 kcal/mol

Reactions of COC(C)([O-])CB(O)O
* COC(=O)C[B-](C)(O)O, Ea = 41.0 kcal/mol  ([1,3] shift of a group)
* COC(C)(O)C=[B-](O)O, Ea = 44.3 kcal/mol  ([1,3] hydrogen shift)

Reactions of OC1CN=NCN1
* NC/N=N\CC=O, Ea = 41.4 kcal/mol
* C=NNCNC=O, Ea = 44.2 kcal/mol
* C1=NCN=NC1.O, Ea = 53.2 kcal/mol  (loss of water)
* C1=CNCN=N1.O, Ea = 53.4 kcal/mol  (loss of water)
* C=NNC/N=C/O, Ea = 61.2 kcal/mol
* OC1C=N[N-]C[NH2+]1, Ea = 63.4 kcal/mol  (hydrogen shift)